Loss of hydrogen sulfide, calculated (gas phase, no zero-point energy; closed-shell steps only; machine-learned potential)

(barrier; kJ/mol)
C[C@H]1SC[C@@]1(O)S>>CC1SC=C1O.S  259 ± 2
CC(C)(N)C(N)S>>CC(=N)C(C)N.S  293 ± 2
C=C=C(OC)C(C)S>>C#C/C(=C\C)OC.S  245 ± 2
CSC(C)([SiH2]O)N(O)S>>CS/C(C)=[N+](\[O-])[SiH2]O.S  183 ± 9
NOCN(N)C(O)=C=CS>>C#CC(=O)N(N)CON.S  124 ± 3
C[C@H](CS)[C@](C)(O)S>>C/C(O)=C(/C)CS.S  245 ± 2
CC(C)C(C)(S)Br>>CC(C)=C(C)Br.S  293 ± 9
SC1C=CNC=C1>>S.c1ccncc1  202 ± 2
C/C=C(/N[C@H](C)S)[C@H]1CN1>>C/C=N/C(=C/C)C1CN1.S  197 ± 3
CC(=N)C(O)(S)SCN>>CC(=N)C(=O)SCN.S  169 ± 3